Lowest calculated barriers found (electronic energies, gas phase; products apart; from a machine-learned potential, ±0.5 kcal/mol)

COC(N)(N)SN
→ COC(=N)N.[NH3+][S-]: Ea = 20.4 kcal/mol   energy change +22.0 kcal/mol
→ C[NH2+][S-].NC(N)=O: Ea = 72.5 kcal/mol   energy change -1.5 kcal/mol
→ CN.NSC(N)=O: Ea = 72.8 kcal/mol   energy change -9.4 kcal/mol  (loss of methylamine)